Addition: 15 computed examples (gas phase, electronic energies; relative to separate molecules; closed-shell steps only; machine-learned potential)

barrier, reaction energy in kcal/mol
C#C/N=N\CC.CC(O)C=C=S → CCNN=C=COC(C)C=C=S: 52.6 ± 0.8, -25.6 ± 0.8
C[SiH](O)CO.N=C1C=C1Cl → C[Si@@H](O)CO[C@H]1C(=N)[C@@H]1Cl: 42.4 ± 0.8, -22.6 ± 0.7
C1=NO[C@@H]2C[C@H]12.C=C(N)PF → C=C(N)P(F)[C@H]1NO[C@@H]2C[C@@H]21: 35.5 ± 0.8, -11.9 ± 0.8
C=C1NS1.C=CC1C2=C1C2 → CC(CC1=NS1)C1C2=C1C2: 23.7 ± 0.7, -35.7 ± 0.7
C/C=C/CNS.OCCCO → CC[C@@H](CNS)[C@@H](O)CCO: 94.0 ± 0.8, -24.4 ± 0.8
C/N=C/CC=O.C=C(S)/C=N\S → C=N[C@@H](CC=O)[C@@H](NS)C(=C)S: 36.1 ± 0.8, -15.2 ± 0.8
C/C=C/SSC.CNC(N)[SiH3] → CSSC[C@@H](C)N(C)[C@@H](N)[SiH3]: 46.9 ± 0.8, -16.6 ± 0.8
CC(C)(C)CF.O=C=CC(F)=S → CC(C)(CF)CC(=O)CC(F)=S: 65.7 ± 0.8, -20.0 ± 0.8
C/C(O)=C(/N)Br.C=NC(=S)Cl → CC(=O)C(N)(Br)CNC(=S)Cl: 13.6 ± 0.8, -48.7 ± 0.8
F/C=C1/C=CS1.SCN1COC1 → F/C=C1\SCC1SCN1COC1: 39.4 ± 2.2, -27.2 ± 0.8
CC1C(O)=C1S.CN1CC(Cl)=N1 → C[C@@H]1C(=O)[C@@]1(S)[C@@]1(Cl)CN(C)N1: 14.1 ± 0.8, -38.4 ± 0.8
N=C=C=CN.Nn1ccoc1=S → N=C=C(C=N)C1COC(=S)N1N: 27.1 ± 0.9, -31.4 ± 0.8
C/N=N\C=N/O.CO/C=C\N=S → C=NN(/C=N\O)SN/C=C\OC: 26.4 ± 2.2, -35.6 ± 2.2
NN/C=C(/N)O.Nc1cnccn1 → NNC(C(N)=O)N1CC=NC=C1N: 35.0 ± 0.9, -7.4 ± 0.9
C=NC(=O)O.NNSC(F)=S → C=NC(=O)OSC(F)SNN: 50.7 ± 0.8, +12.7 ± 0.8